Substituent effects on [R]c1ccco1 with dimethylborane (addition), calculated (electronic energies, gas phase; relative to separate molecules; lowest routes found; from a machine-learned potential, ±0.8 kcal/mol)

R = fluoromethyl: CBC.FCc1ccco1 → CB(C)C1C=C(CF)OC1

R,barrier / kcal/mol,reaction energy / kcal/mol
chloromethyl,13.3,-15.5
2-furyl,15.4,-15.9
fluoromethyl,14.6,-14.7
cyclopropyl,13.1,-15.6
trimethylsilyl,12.7,-14.2